Computed reactions, easiest found (gas phase, no zero-point energy; products apart; ±0.6 kcal/mol)

Start: CCC(C)(F)C(O)=S
→ CCC(C)(F)C(=O)S: Ea = 30 kcal/mol; energy change -4 kcal/mol
→ C/C(F)=C(/O)S.C=C: Ea = 61 kcal/mol; energy change +45 kcal/mol
→ C=C(CC)C(O)=S.F: Ea = 63 kcal/mol; energy change +13 kcal/mol
→ C[C@]1(F)CC[C@]1(O)S: Ea = 79 kcal/mol; energy change +16 kcal/mol
→ CCC(C)F.O=C=S: Ea = 83 kcal/mol; energy change -10 kcal/mol